Computed reactions, easiest found (gas phase, no zero-point energy; relative to separate molecules; products apart, ions in contact; closed-shell steps only)

reactant: CNOCOC.O=C[SiH2]Cl
product: CNOCC(=O)[SiH2]Cl.CO
reaction energy: -7.4 ± 0.7 kcal/mol
barrier: 79.0 ± 2.1 kcal/mol

reactant: C=CC1CCNC1=C=O
product: O=C1C[C@@H]2[C@H]3CCN[C@]132
reaction energy: -4.0 ± 0.6 kcal/mol
barrier: 37.9 ± 2.1 kcal/mol

reactant: C=CC1CCNC1=C=O
product: C1#COC/C=C/CCN1
reaction energy: +45.4 ± 0.7 kcal/mol
barrier: 54.9 ± 0.7 kcal/mol

reactant: C=CC1CCNC1=C=O
product: O=C1CCC2CCN=C12
reaction energy: -31.3 ± 0.6 kcal/mol
barrier: 63.6 ± 0.7 kcal/mol

reactant: C=CC1CCNC1=C=O
product: C=CC(C=C)C(N)=C=O
reaction energy: +11.3 ± 0.6 kcal/mol
barrier: 80.6 ± 0.6 kcal/mol

reactant: CCC(OC)N(C)[SiH2]Cl
product: C/C=C/OC.CN[SiH2]Cl
reaction energy: +21.9 ± 0.6 kcal/mol
barrier: 76.0 ± 0.6 kcal/mol

reactant: CCC(OC)N(C)[SiH2]Cl
product: CC[C@@H]1OC[Si@H](Cl)N1C.[H][H]
reaction energy: +17.4 ± 0.6 kcal/mol
barrier: 79.9 ± 0.6 kcal/mol

reactant: CCC(OC)N(C)[SiH2]Cl
product: C.CC/C(=N\C)O[SiH2]Cl
reaction energy: -13.6 ± 0.6 kcal/mol
barrier: 82.9 ± 2.1 kcal/mol

reactant: CCC(OC)N(C)[SiH2]Cl
product: CC/C=[N+](\C)[SiH2]Cl.C[O-]
reaction energy: +88.5 ± 2.1 kcal/mol
barrier: 89.2 ± 2.2 kcal/mol

reactant: CC[C@]1(C)C[C@](C)(N)C1
product: CCC1(C)C=C(C)C1.N
reaction energy: +18.5 ± 0.6 kcal/mol
barrier: 73.0 ± 0.6 kcal/mol

reactant: CC[C@]1(C)C[C@](C)(N)C1
product: C=C1CC(C)(CC)C1.N
reaction energy: +18.4 ± 0.6 kcal/mol
barrier: 74.1 ± 0.6 kcal/mol

reactant: CC[C@]1(C)C[C@](C)(N)C1
product: CCC(C)(C)CC(C)=N
reaction energy: -8.4 ± 0.6 kcal/mol
barrier: 86.3 ± 0.6 kcal/mol

reactant: C/C(N)=C(\C)N(C)CCO
product: C/N=C(\C)C(C)N.C=CO
reaction energy: +12.8 ± 0.7 kcal/mol
barrier: 55.3 ± 0.7 kcal/mol

reactant: C/C(N)=C(\C)N(C)CCO
product: C[C-]1[NH+](C)CCOC1(C)N
reaction energy: +41.8 ± 0.7 kcal/mol
barrier: 57.8 ± 0.7 kcal/mol

reactant: C/C(N)=C(\C)N(C)CCO
product: CC(=N)C(C)N(C)CCO
reaction energy: -0.1 ± 0.7 kcal/mol
barrier: 69.8 ± 0.7 kcal/mol

reactant: C/C(N)=C(\C)N(C)CCO
product: C=CN(C)/C(C)=C(/C)N.O
reaction energy: +5.2 ± 0.7 kcal/mol
barrier: 74.6 ± 0.7 kcal/mol

reactant: C/C(N)=C(\C)N(C)CCO
product: C=C([NH3+])[C-](C)N(C)CCO
reaction energy: +53.5 ± 0.7 kcal/mol
barrier: 77.2 ± 0.7 kcal/mol

reactant: C/C(N)=C(\C)N(C)CCO
product: C/C(N)=C(\C)N(C)C.C=O
reaction energy: +19.3 ± 0.7 kcal/mol
barrier: 93.2 ± 0.7 kcal/mol

reactant: C[C@H](Cl)/N=C(\Br)[C@@H](C)[SiH3]
product: C=C/N=C(\Br)C(C)[SiH3].Cl
reaction energy: +17.6 ± 0.6 kcal/mol
barrier: 47.9 ± 0.7 kcal/mol

reactant: C[C@H](Cl)/N=C(\Br)[C@@H](C)[SiH3]
product: C[C@H](Cl)/N=C/[C@@H](C)[SiH2]Br
reaction energy: -32.7 ± 0.6 kcal/mol
barrier: 50.7 ± 0.6 kcal/mol

reactant: C[C@H](Cl)/N=C(\Br)[C@@H](C)[SiH3]
product: C/C([SiH3])=C(\Br)NC(C)Cl
reaction energy: +4.7 ± 0.6 kcal/mol
barrier: 63.1 ± 0.6 kcal/mol

reactant: C#CC1=CN(Br)CO1
product: C#CC1(Br)C=NCO1
reaction energy: -23.6 ± 0.6 kcal/mol
barrier: 15.0 ± 2.1 kcal/mol

reactant: CC=C=C(O)C(CC)OC
product: C/C=C\C(O)=C/CC.C=O
reaction energy: -1.4 ± 0.4 kcal/mol
barrier: 47.8 ± 0.4 kcal/mol

reactant: CC=C=C(O)C(CC)OC
product: CC#C/C(O)=C\CC.CO
reaction energy: +13.3 ± 0.4 kcal/mol
barrier: 74.2 ± 0.6 kcal/mol

reactant: CC=C=C(O)C(CC)OC
product: CC=C=C=C(CC)OC.O
reaction energy: +15.8 ± 0.4 kcal/mol
barrier: 85.7 ± 0.5 kcal/mol

reactant: CC=C=C(O)C(CC)OC
product: C/C=C/OC.CC=C=CO
reaction energy: +25.9 ± 0.4 kcal/mol
barrier: 103.3 ± 0.4 kcal/mol

reactant: CC=C=C(O)C(CC)OC
product: CC=C=C=O.CCCOC
reaction energy: +19.3 ± 0.4 kcal/mol
barrier: 103.4 ± 0.4 kcal/mol